C=CCCC(=O)Cl with 10 partners: lowest calculated barriers found (gas phase, no zero-point energy; reactants and products apart; machine-learned potential, ±0.6 kcal/mol)

pyridine: O=C(Cl)CC[C@H]1C[C@@H]2C=C[C@H]1C=N2, barrier 30.4 kcal/mol, ΔE -5.8 kcal/mol
1,3-butadiene: C=CCCC1(Cl)CC=CCO1, barrier 30.8 kcal/mol, ΔE -18.1 kcal/mol
hydrogen bromide: C=CCCC(=O)Br.Cl, barrier 21.7 kcal/mol, ΔE -1.3 kcal/mol
silane: C=CCCC=O.[SiH3]Cl, barrier 36.3 kcal/mol, ΔE -24.0 kcal/mol
methylborane: C=CCCC=O.CBCl, barrier 6.9 kcal/mol, ΔE -27.4 kcal/mol
phosphine: C=CCCC(=O)[PH3]Cl, barrier 22.5 kcal/mol, ΔE +10.6 kcal/mol
dimethylborane: CB(C)CCCCC(=O)Cl, barrier 0.6 kcal/mol, ΔE -33.4 kcal/mol
hydrazine: C=CCCC(=O)NN.Cl, barrier 2.9 kcal/mol, ΔE -15.6 kcal/mol
methylamine: C=CCCC(=O)NC.Cl, barrier 3.3 kcal/mol, ΔE -14.5 kcal/mol
phosphaethene: CPC/C=C/CC(=O)Cl, barrier 15.3 kcal/mol, ΔE -31.0 kcal/mol